Lowest calculated barriers found (gas phase, electronic energies; reactants and products apart; closed-shell steps only; machine-learned potential)

Reactant: COC(O)/N=C(/C)CS
Product: C/C(CS)=N/C=O.CO
Barrier: 182 ± 3 kJ/mol
Reaction energy: 29 ± 3 kJ/mol

Reactant: CCN1CC1C.FC(F)=S
Product: CCN1CC1(C)C(F)(F)S
Barrier: 260 ± 3 kJ/mol
Reaction energy: -89 ± 3 kJ/mol

Reactant: C[C@@H]1[C@H](C)SC(=N)[C@H]1O
Product: C[C@H](S[C]N)[C@@H](C)C=O
Barrier: 199 ± 3 kJ/mol
Reaction energy: 180 ± 3 kJ/mol

Reactant: C[C@@H]1[C@H](C)SC(=N)[C@H]1O
Product: C[C@H]([C@H](C)S)[C@H](O)C#N
Barrier: 312 ± 3 kJ/mol
Reaction energy: 55 ± 3 kJ/mol

Reactant: C[C@@H]1[C@H](C)SC(=N)[C@H]1O
Product: CCC(C)SC(=N)C=O
Barrier: 419 ± 3 kJ/mol
Reaction energy: 66 ± 3 kJ/mol

Reactant: CC1=C[C@@H](C)[C@@]1(S)SS
Product: CC1CC2(C)S(=S)C12S
Barrier: 126 ± 3 kJ/mol
Reaction energy: 20 ± 3 kJ/mol

Reactant: CC1=C[C@@H](C)[C@@]1(S)SS
Product: CC1=CC(C)C1(S)[SH]=S
Barrier: 175 ± 3 kJ/mol
Reaction energy: 75 ± 3 kJ/mol

Reactant: CC1=C[C@@H](C)[C@@]1(S)SS
Product: CC1=CC(C)C1=S.SS
Barrier: 199 ± 3 kJ/mol
Reaction energy: 72 ± 3 kJ/mol

Reactant: CC1=C[C@@H](C)[C@@]1(S)SS
Product: CC/C=C(/C)C(=S)SS
Barrier: 266 ± 3 kJ/mol
Reaction energy: -52 ± 3 kJ/mol

Reactant: CC1=C[C@@H](C)[C@@]1(S)SS
Product: CC1=CC(C)=C1SS.S
Barrier: 288 ± 9 kJ/mol
Reaction energy: 209 ± 3 kJ/mol